Isomers, calculated energies in kcal/mol (electronic energies, gas phase; best shapes found; ±0.3 kcal/mol)

isomer,energy
C=CC1CC=CC1=O,0.0
O=C1C=C[C@@H]2CC[C@H]12,1.9
C=CC1C=CCC1=O,3.8
C=CC1C=CC(O)=C1,12.2
C=CC1=CC=CC1O,13.3
C=CC1C=CC=C1O,13.5
C=CC1(O)C=CC=C1,19.8
O[C@@]12C=C[C@H]3[C@@H](C1)[C@H]32,32.7
O[C@@]12C=C[C@H]3C[C@@H]1[C@H]32,36.2

---

isomer,energy
C=C(OS)C(N)=O,0.0
O=C1NCC1OS,12.3
N/C=C(/C=O)OS,13.5
NCC(=C=O)OS,35.8
NC/C(C=O)=[O+]/[S-],45.5